Easiest reactions found, calculated (gas phase, no zero-point energy; relative to separate molecules; machine-learned potential, ±0.02 eV)

Reactant: C=CN(C)C.C=NC
Product: C=NCCCN(C)C
Barrier: 1.46 eV
Reaction energy: -0.88 eV

Reactant: C=CN(C)C.C=NC
Product: C=NCC(C)N(C)C
Barrier: 1.59 eV
Reaction energy: -0.83 eV

Reactant: C=NCCN.N
Product: NCCNCN
Barrier: 1.88 eV
Reaction energy: -0.48 eV